Isomers, calculated energies in kJ/mol (gas phase, no zero-point energy; best shapes found; from a machine-learned potential, ±1.9 kJ/mol)

isomer,energy
O=C/C=C\C(O)c1ccco1,0
C1=CC(c2ccco2)OOC1,229
C1=CO[C@]2(C1)[C@H]1C=COO[C@H]12,338